Lowest calculated barriers found (electronic energies, gas phase; relative to separate molecules; products apart, ions in contact)

**BrC/C=C\c1ccco1**
  C=C/C=C1/OC=CC1Br   barrier 33.1 ± 0.6 kcal/mol   energy change +14.5 ± 0.6 kcal/mol
  Br/C=C/C=C1\CC=CO1   barrier 45.9 ± 0.6 kcal/mol   energy change +15.9 ± 0.6 kcal/mol
  Br[C@@H]1C=C2OC=C[C@@H]2C1   barrier 56.4 ± 0.6 kcal/mol   energy change +8.9 ± 0.6 kcal/mol
  BrC[C@@H]1C=C2OC=C[C@@H]21   barrier 59.9 ± 0.6 kcal/mol   energy change +43.9 ± 0.6 kcal/mol
  BrCC=C=C1C=CCO1   barrier 99.5 ± 0.6 kcal/mol   energy change +32.5 ± 0.6 kcal/mol

---

**S=CC1=C=COC(S)O1**
  O=CC#CC=S.O=CS   barrier 14.3 ± 0.7 kcal/mol   energy change -14.7 ± 0.6 kcal/mol
  C#CC(=O)C=S.O=CS   barrier 23.5 ± 0.7 kcal/mol   energy change -14.9 ± 0.6 kcal/mol
  O=C/C=C(/C=S)OC=S   barrier 35.1 ± 0.9 kcal/mol   energy change -43.1 ± 0.6 kcal/mol

---

**C=CB(C)CCC**
  C=C.C=CB(C)C   barrier 48.0 ± 0.5 kcal/mol   energy change +23.6 ± 0.5 kcal/mol
  CCCB1CC1C   barrier 61.1 ± 0.5 kcal/mol   energy change +22.0 ± 0.5 kcal/mol
  C=CCB(C)CC   barrier 67.5 ± 0.5 kcal/mol   energy change +1.1 ± 0.5 kcal/mol
  CB1C[C@@H](C)[C@H]1C   barrier 71.8 ± 0.5 kcal/mol   energy change +5.9 ± 0.5 kcal/mol
  CB1CCCCC1   barrier 81.1 ± 0.5 kcal/mol   energy change -18.6 ± 0.5 kcal/mol

---

**BrC/C=C/c1ccncc1**
  C=C/C=C1/C=CN=CC1Br   barrier 53.8 ± 2.1 kcal/mol   energy change +26.4 ± 0.7 kcal/mol

---

**C[C@@]12C[C@H](O)[Si@@H](C1)O[C@@H]2O**
  C[C@@]1(C=O)C[C@H](O)[Si@H](O)C1   barrier 44.9 ± 0.7 kcal/mol   energy change -7.9 ± 0.7 kcal/mol
  C[C@@]12C=C[Si@@H](C1)O[C@@H]2O.O   barrier 70.0 ± 0.7 kcal/mol   energy change +11.0 ± 0.7 kcal/mol
  C[C@@]12C[C@H](O)[Si-](C1)[OH+][C@@H]2O   barrier 73.4 ± 0.7 kcal/mol   energy change +43.6 ± 0.7 kcal/mol
  C[C@]1(C(=O)O)C[SiH2][C@@H](O)C1   barrier 84.1 ± 0.7 kcal/mol   energy change +14.2 ± 0.7 kcal/mol
  CC1(C)C[Si@H](C=O)O[C@@H]1O   barrier 87.1 ± 0.7 kcal/mol   energy change +3.3 ± 0.7 kcal/mol
  C[C@H]1C[C@H](O)[Si@H](OC=O)C1   barrier 87.2 ± 0.7 kcal/mol   energy change -12.1 ± 0.7 kcal/mol

---

**C=CCC(C)=C=CCCC**
  C=CCC(C#CC)CCC   barrier 36.2 ± 0.4 kcal/mol   energy change 0.0 ± 0.4 kcal/mol
  CCC/C=C1/C[C@@H]2C[C@]12C   barrier 38.4 ± 0.5 kcal/mol   energy change -0.9 ± 0.4 kcal/mol
  CCC1C=C=C(C)CCC1   barrier 106.8 ± 0.6 kcal/mol   energy change -6.4 ± 0.4 kcal/mol

---

**CC(=C=N)N=O.F/C(Cl)=C1\CP1**
  CC(=C=N)[NH+]([O-])P1C/C1=C(\F)Cl   barrier 17.8 ± 2.2 kcal/mol   energy change -0.7 ± 0.8 kcal/mol
  C[C@@](C#N)(N=O)[C@@](F)(Cl)[C@H]1CP1   barrier 20.1 ± 0.8 kcal/mol   energy change -50.4 ± 0.8 kcal/mol
  C[C@@](C#N)(N=O)[C@]1([C@H](F)Cl)CP1   barrier 28.3 ± 0.9 kcal/mol   energy change -48.9 ± 0.8 kcal/mol

---

**COC[NH2+]CP(C)C**
  C=[NH+]CP(C)C.CO   barrier 35.9 ± 0.6 kcal/mol   energy change +8.0 ± 0.6 kcal/mol
  CCP(C)[NH2+]COC   barrier 53.7 ± 0.6 kcal/mol   energy change -6.9 ± 0.6 kcal/mol
  CO[C][NH2+]CP(C)C.[H][H]   barrier 94.2 ± 0.6 kcal/mol   energy change +68.7 ± 0.6 kcal/mol
  C.COC1[NH2+]CP1C   barrier 102.4 ± 0.6 kcal/mol   energy change +20.4 ± 0.6 kcal/mol